Calculated reactions (gas phase, no zero-point energy; relative to separate molecules; closed-shell steps only; machine-learned potential)

From C#CCOC.C=[N+](C)[O-]
→ COCC1=CON(C)C1: Ea = 13 ± 1 kcal/mol
→ C#CCOCCN(C)O: Ea = 47 ± 1 kcal/mol
→ C#CC[O+](C)[O-].C=NC: Ea = 72 ± 1 kcal/mol


From BrC1CCCC1.O=CC(Br)SS
→ C1CCCC1.O=CC(Br)SSBr: Ea = 65 ± 2 kcal/mol
→ O[C@@H]([C@@H]1CC[C@@H](Br)C1)[C@H](Br)SS: Ea = 81 ± 1 kcal/mol


From FC1=C(SC2=NCCC2)C1
→ F[C@@H]1C[C@]12S[C@]21CCC=N1: Ea = 52 ± 1 kcal/mol
→ F[C@@H]1C[C@]12S[C@@]21CCC=N1: Ea = 54 ± 1 kcal/mol
→ FC1C/C1=[S+]/C1=CCC[N-]1: Ea = 60 ± 2 kcal/mol
→ C1=NCCC1.FC1=CC1=S: Ea = 70 ± 1 kcal/mol


From C/N=C\OCl.C=NSC=O
→ C=NC(CNSC=O)OCl: Ea = 36 ± 1 kcal/mol
→ C=NC(OCl)N(C)SC=O: Ea = 42 ± 1 kcal/mol